Calculated barriers (gas phase, no zero-point energy; relative to separate molecules; closed-shell steps only)

O[C:1](C[SiH2]Cl)=[O:2].[PH3:3]>>O[C:1](C[SiH2]Cl)([OH:2])[PH2:3]
broken P3–H4; formed C1–P3, O2–H4
barrier 52 ± 1 kcal/mol

O[C:1](C[SiH2]Cl)=[O:2].[PH3:3]>>O[CH:1](C[SiH2]Cl)[O:2][PH2:3]
broken P3–H4; formed C1–H4, O2–P3
barrier 69 ± 1 kcal/mol

O=[C:1](C[SiH2]Cl)[OH:2].[PH3:3]>>O=[CH:1]C[SiH2]Cl.[OH:2][PH2:3]
broken C1–O2, P3–H4; formed C1–H4, O2–P3
barrier 75 ± 1 kcal/mol

C[C:2]#[C:1][SiH2]Cl.[PH3:3]>>C/[CH:2]=[C:1](\[SiH2]Cl)[PH2:3]
broken P3–H4; formed C1–P3, C2–H4
barrier 47 ± 1 kcal/mol

C[C:2]#[C:1][SiH2]Cl.[PH3:3]>>C/[C:2](=[CH:1]\[SiH2]Cl)[PH2:3]
broken P3–H4; formed C1–H4, C2–P3
barrier 50 ± 1 kcal/mol

CC#C[SiH2:1][Cl:2].[PH3:3]>>CC#C[SiH2:1][PH2:3].[ClH:2]
broken Si1–Cl2, P3–H4; formed Si1–P3, Cl2–H4
barrier 61 ± 1 kcal/mol

C[C:4]#[C:3][SiH2:1][Cl:2].[PH3:5]>>C[C:4]1=[C:3]([Cl:2])[SiH2:1][PH3:5]1
broken Si1–Cl2; formed Si1–P5, Cl2–C3, C4–P5
barrier 70 ± 1 kcal/mol

COC[SiH2:1][Cl:2].[PH3:3]>>COC[SiH2:1][PH2:3].[ClH:2]
broken Si1–Cl2, P3–H4; formed Si1–P3, Cl2–H4
barrier 60 ± 1 kcal/mol

Cl[SiH2]C[O:1][CH3:2].[PH3:3]>>Cl[SiH2]C[O:1][PH2:3].[CH4:2]
broken O1–C2, P3–H4; formed O1–P3, C2–H4
barrier 84 ± 2 kcal/mol

C[O:2][CH2:1][SiH2]Cl.[PH3:3]>>C[O:2][PH2:3].Cl[SiH2][CH3:1]
broken C1–O2, P3–H4; formed C1–H4, O2–P3
barrier 85 ± 2 kcal/mol